[1,6] hydrogen shift: 5 computed examples (gas phase, no zero-point energy; closed-shell steps only; machine-learned potential)

barrier, reaction energy in kcal/mol
- CC(=C=NS)C#CO → CC(=C=[NH+]S)C#C[O-]: 43.7 ± 0.6, 9.1 ± 0.6
- CC(=C=NS)C#CO → CC(=C=CO)C#[N+][S-]: 34.0 ± 0.6, -18.5 ± 0.6
- CC(Cl)=C=NC#CBr → C=C(Cl)C#[N+]/[C-]=C\Br: 57.8 ± 0.6, 3.4 ± 0.6
- OBCO/C(CF)=C(\F)N=S → O/[BH-]=C\O/C(CF)=C(\F)N=[SH+]: 64.4 ± 2.2, 11.3 ± 2.1
- C=C(C#CS)C(=O)CF → C=C(C#C[S-])C(=[OH+])CF: 33.9 ± 0.6, 27.0 ± 2.1